Computed reactions and barriers (gas phase, no zero-point energy; products apart; from a machine-learned potential, ±0.03 eV)

C=C(C)/N=C(\O)[C:1]1([OH:2])C[NH:3]1 → C=C(C)/N=C(\O)[C:1](C[NH2:3])=[O:2] (rearrangement): broken C1–N3, O2–H4; formed N3–H4; reaction energy -0.73 eV, barrier 1.94 eV

C=C(C)/N=C(\O)[C:1]1([OH:2])C[NH:3]1 → C=C(C)/N=C(\O)[C:1]1=[N:3]C1.[OH2:2] (loss of water): broken C1–O2, N3–H4; formed O2–H4; reaction energy 1.12 eV, barrier 2.97 eV